Loss of hydrogen chloride: 10 computed examples (gas phase, electronic energies; products apart; closed-shell steps only; from a machine-learned potential, ±0.02 eV)

barrier, reaction energy in eV
CSC[C@](N)(Cl)[C@H](F)SC → CSCC(=N)C(F)SC.Cl: 1.02, 0.68
CN[C@H]1SCO[C@@H]1Cl → CNC1=COCS1.Cl: 2.01, 0.96
C[C@H]1O[C@@H](Cl)[C@]1(N)Cl → C[C@H]1O[C@@H](Cl)C1=N.Cl: 1.39, 0.76
C=C(C)/C(Cl)=N/N → C=C(C)[C]N=N.Cl: 1.74, 2.01
C/C=C\[C@H](Cl)[C@H](C)O → C/C=C\C=C(/C)O.Cl: 2.23, 0.52
C=C=C(CC)C1(Cl)CCN1 → C#C/C(CC)=C1\CCN1.Cl: 1.03, 0.67
C=C=C(F)C1(Cl)CO1 → C#C/C(F)=C1\CO1.Cl: 2.25, 1.15
CSC[C@](N)(Cl)[C@H](F)SC → CSC/C(N)=C(/F)SC.Cl: 2.95, 0.72
N/C=C(\[SiH3])CCl → C=C([SiH3])C=N.Cl: 1.46, 0.67
CC(C)=C(Cl)C(C)(F)Cl → C=C(F)C(Cl)=C(C)C.Cl: 1.97, 0.77